Calculated barriers (gas phase, electronic energies; relative to separate molecules; machine-learned potential)

reaction, barrier (kJ/mol)
C[C@]1(P)CN(C=O)[Si@@]12N[SiH2]2 -> CC(=P)CN(C=O)[SiH]1N[SiH2]1 | 171 ± 3
C[C@]1(P)CN(C=O)[Si@@]12N[SiH2]2 -> C[C@](P)(CN=C=O)[Si@H]1N[SiH2]1 | 268 ± 3
C[C@]1(P)CN(C=O)[Si@@]12N[SiH2]2 -> CC(P)CN(C=O)[Si]#[N+][SiH2-] | 335 ± 3
C[C@]1(P)CN(C=O)[Si@@]12N[SiH2]2 -> C[C@]1(P)CN[Si@@]12N[SiH2]2.[C-]#[O+] | 357 ± 3
C=C(COC)C1CO1 -> C=C(C)C1CO1.C=O | 204 ± 2
C=C(COC)C1CO1 -> C=[O+][CH-]C(=C)COC | 240 ± 8
C=C(COC)C1CO1 -> C=C(COC)C(C)=O | 259 ± 9
C=C(COC)C1CO1 -> COC/C(C)=C/C=O | 273 ± 8
N#CCCO.S -> N=C(S)CCO | 191 ± 2
N#CCCO.S -> OCC[C]NS | 254 ± 2